Easiest reactions found, calculated (electronic energies, gas phase; relative to the pair in contact; products in contact; ±0.6 kcal/mol)

product, barrier, reaction energy (kcal/mol)

# C=C/C=C\CCl.O=P([O-])(O)O
C=C/C=C\COP(=O)(O)O.[Cl-]	20.9	-18.6  (substitution at carbon)
C=CC(C=C)OP(=O)(O)O.[Cl-]	24.1	-7.0
[O-]P1(O)(O)CC=CC(CCl)O1	51.2	+39.1  ([4+2] cycloaddition)

# C=CCCl.C=[NH2+]
[NH3+]CC/C=C\Cl	20.6	-22.9  (addition)
[NH3+]CC/C=C/Cl	21.0	-18.4  (addition)
NCCC1C[Cl+]1	24.5	+19.6
C[NH2+]C/C=C\Cl	31.5	-18.0  (addition)
C[NH2+]C/C=C/Cl	31.8	-14.0  (addition)
C=CC[NH2+]CCl	32.8	-9.6
CC(C=[NH2+])CCl	32.9	-24.8  (addition)
C=[NH+]C(C)CCl	37.1	-18.9  (addition)
C=[NH+]CC(C)Cl	37.1	-18.7
ClC[NH2+]C1CC1	45.1	-2.5
C=[NH+]CCCCl	46.1	-17.2  (addition)
C=CC(Cl)C[NH3+]	66.3	-19.7  (addition)

# CC(=O)/C=C\CCl.[OH-]
CC([O-])=C=CCCl.O	3.6	-5.1  (hydrogen transfer between molecules)

# ClC/C=C/c1ccco1.[F-]
Cl/C=C/[CH-]c1ccco1.F	1.4	+0.6  (hydrogen transfer between molecules)
FC/C=C/c1ccco1.[Cl-]	6.5	-25.9  (substitution at carbon)
C=CC(F)c1ccco1.[Cl-]	12.3	-24.1
F.[O-]/C=C\C=C=C=CCCl	26.9	+17.8
[O-]/C=C\C=C=CC(F)CCl	29.8	+16.0
[O-]\C=C/C=C(F)\C=C\CCl	43.2	-3.2

# ClC/C=C/CCl.[C-]#N
N#CC/C=C/CCl.[Cl-]	13.2	-34.6  (substitution at carbon)
C#N.C=C/C=C\Cl.[Cl-]	16.7	-23.1  (loss of chloride)
C=CC(C#N)CCl.[Cl-]	17.9	-32.0

# CC/C=C/CCl.[Br-]
C=CC(Br)CC.[Cl-]	22.9	+5.0